Computed barriers and reaction energies (electronic energies, gas phase; reactants and products apart; machine-learned potential)

reactant: FC[C:1]#[CH:2].[SH2:3]
product: FC[C:1](=[CH2:2])[SH:3]
bonds: broken S3–H4; formed C1–S3, C2–H4
barrier: 51 ± 1 kcal/mol
reaction energy: -37 ± 1 kcal/mol

reactant: FC[C:1]#[CH:2].[SH2:3]
product: FC/[CH:1]=[CH:2]/[SH:3]
bonds: broken S3–H4; formed C1–H4, C2–S3
barrier: 55 ± 1 kcal/mol
reaction energy: -36 ± 1 kcal/mol

reactant: C#C[CH2:1][F:2].[SH2:3]
product: C#C[CH2:1][SH:3].[FH:2]
bonds: broken C1–F2, S3–H4; formed C1–S3, F2–H4
barrier: 63 ± 2 kcal/mol
reaction energy: -10 ± 1 kcal/mol